[1,3] hydrogen shift: 10 computed examples (electronic energies, gas phase; closed-shell steps only; from a machine-learned potential, ±2 kJ/mol)

barrier, reaction energy in kJ/mol
CC1(C(Cl)=C=O)CSNC1=O | CC1(C(Cl)=C=O)CSN=C1O | 205 | +25
CS(=O)C(F)Cl | [CH2-][S+](O)C(F)Cl | 215 | +124
NOC(Cl)C=C=CO | NOC(Cl)/C=C/C=O | 217 | -102
CCCC(/C=C/N)=N/N | CC/C=C(/C=C/N)NN | 272 | +50
C[C@H](C=O)[C@@H](C)N=O | C/C(=N/O)C(C)C=O | 281 | -73
C/C=N/C(Br)=C(C)C | C=CNC(Br)=C(C)C | 294 | +39
CC(=O)C1(C(=O)F)CN1 | C=C(O)C1(C(=O)F)CN1 | 295 | +54
O=C1C=C(S)CO1 | OC1=C=C(S)CO1 | 332 | +234
N=C1C=CC1=O | NC1=C=CC1=O | 344 | +178
CC(=[NH2+])OC(C)(C)C | C=C([NH3+])OC(C)(C)C | 347 | +123